Loss of hydrogen cyanide, calculated (gas phase, no zero-point energy; products apart; closed-shell steps only)

barrier, reaction energy in kJ/mol
- C=CC/C(O)=C(\C)C=N → C#N.C=CC/C(O)=C\C: 356 ± 3, 95 ± 3
- C=NC(=S)C#N → C#N.N=C=C=S: 274 ± 2, 173 ± 9
- CCC(C)/C(C)=C/C=N → C#N.C=C(C)C(C)CC: 317 ± 3, 51 ± 3
- C=NO/C(CP)=C(\C=O)CC → C#N.CCC(C=O)C(=O)CP: 98 ± 3, -139 ± 3
- C[C@H]1O[C@@]1(N)C#N → C#N.CC1OC1=N: 409 ± 9, 109 ± 2
- C/C(=C/C=N)CO → C#N.C=C(C)CO: 462 ± 9, 57 ± 2